Isomers by computed energy, kcal/mol (gas phase, no zero-point energy; best shapes found; from a machine-learned potential, ±0.5 kcal/mol)

CC(=O)NO < C/C(O)=N\O < CC(O)N=O < C/[N+]([O-])=C\O < OC1CN1O
0, 5, 26, 31, 39